Calculated barriers for different R in [R]CC#N with acetic acid (addition) (gas phase, electronic energies; relative to separate molecules; lowest routes found; from a machine-learned potential, ±3 kJ/mol)

R = hydroxy: CC(=O)O.N#CCO → CC(=O)OC(=N)CO

| R | barrier (kJ/mol) | reaction energy (kJ/mol) |
|---|---|---|
| acetamido | 89 | -27 |
| hydroxy | 80 | -28 |
| mercapto | 85 | -16 |
| trifluoromethoxy | 86 | -22 |
| 2-furyl | 94 | -7 |
| methylthio | 101 | -13 |
| dimethylamino | 98 | 1 |
| fluoromethyl | 90 | -6 |
| 4-chlorophenyl | 90 | -9 |
| 2-thienyl | 91 | -9 |
| chloro | 86 | -20 |
| amino | 86 | -12 |